Computed reactions, easiest found (gas phase, no zero-point energy; relative to separate molecules; products apart, ions in contact; closed-shell steps only)

reactant: CC1[SiH2]C1=N.OC=C=C1CN1
product: C[C@H]1[SiH2][C@@]1(N)/C(=C/O)C1=NC1
barrier: 15 ± 1 kcal/mol
reaction energy: -56 ± 1 kcal/mol

reactant: COC=C(N)N.NOCCCl
product: C=CON.COCC(N)=[NH2+].[Cl-]
barrier: 55 ± 1 kcal/mol
reaction energy: -19 ± 1 kcal/mol

reactant: COC=C(N)N.NOCCCl
product: CO.NOC(C=C(N)N)CCl
barrier: 95 ± 1 kcal/mol
reaction energy: -15 ± 1 kcal/mol

reactant: C1COCN=N1.F/C=C1/OC1F
product: F[C@H]1O[C@@H]1[C@H](F)N1CCOC=N1
barrier: 35 ± 1 kcal/mol
reaction energy: -58 ± 1 kcal/mol

reactant: C1COCN=N1.F/C=C1/OC1F
product: FC[C@]1(N2CCOC=N2)O[C@H]1F
barrier: 40 ± 1 kcal/mol
reaction energy: -53 ± 1 kcal/mol

reactant: C[C@]1(N)CC(=O)[C@@](O)(C=N)C1
product: C.N=CC1(O)CC(=N)CC1=O
barrier: 88 ± 2 kcal/mol
reaction energy: 16 ± 1 kcal/mol